[R]CC(=O)OC(C)=O (loss of acetic acid): computed barriers against R (electronic energies, gas phase; products apart; lowest routes found)

R = methylsulfinyl: CC(=O)OC(=O)CS(C)=O → CC(=O)O.CS(=O)C=C=O

| R | barrier (kcal/mol) | reaction energy (kcal/mol) |
|---|---|---|
| allyl | 39.7 ± 0.4 | 26.5 ± 0.4 |
| isopropenyl | 36.4 ± 0.4 | 21.6 ± 0.4 |
| isopropyl | 39.5 ± 0.4 | 26.3 ± 0.4 |
| chloro | 39.6 ± 0.6 | 30.8 ± 0.6 |
| 2-oxopropyl | 42.0 ± 0.4 | 27.9 ± 0.4 |
| bromo | 39.3 ± 0.6 | 29.9 ± 0.6 |
| cyanomethyl | 39.5 ± 0.7 | 28.1 ± 0.7 |
| ethyl | 39.6 ± 0.4 | 26.4 ± 0.4 |
| ethynyl | 36.0 ± 0.4 | 23.1 ± 0.4 |
| methylsulfinyl | 36.8 ± 0.7 | 24.6 ± 0.7 |
| methylthio | 37.9 ± 0.6 | 24.7 ± 0.6 |
| 2-hydroxyethyl | 41.2 ± 0.4 | 26.4 ± 0.4 |
| dihydroxyboryl | 37.2 ± 0.7 | 15.3 ± 0.7 |
| trifluoromethoxy | 41.1 ± 0.8 | 37.3 ± 0.8 |
| hydroxy | 44.1 ± 0.3 | 38.2 ± 0.3 |
| propargyl | 40.9 ± 0.4 | 27.6 ± 0.4 |
| hydroxymethyl | 40.4 ± 0.4 | 27.3 ± 0.4 |
| 4-aminophenyl | 38.3 ± 1.0 | 23.3 ± 1.0 |
| methoxycarbonyl | 33.6 ± 0.4 | 18.3 ± 0.4 |
| formyl | 30.7 ± 0.4 | 18.2 ± 0.4 |
| trifluoromethyl | 36.7 ± 0.8 | 24.8 ± 0.8 |
| 4-chlorophenyl | 36.1 ± 1.0 | 22.5 ± 1.0 |
| cyclopropyl | 38.2 ± 0.4 | 25.4 ± 0.4 |
| methoxy | 42.5 ± 0.4 | 35.5 ± 0.4 |
| aminomethyl | 40.4 ± 0.6 | 27.2 ± 0.6 |
| silyl | 34.1 ± 0.6 | 16.2 ± 0.6 |
| tert-butyl | 38.8 ± 0.4 | 25.7 ± 0.4 |
| methylsulfonyl | 35.9 ± 0.8 | 23.5 ± 0.8 |
| carbamoyl | 34.3 ± 0.7 | 22.1 ± 0.7 |
| oxiranyl | 37.9 ± 0.4 | 25.2 ± 0.4 |
| cyano | 33.8 ± 0.6 | 23.3 ± 0.6 |
| acetyl | 35.8 ± 0.4 | 19.3 ± 0.4 |
| methyl | 39.9 ± 0.3 | 26.8 ± 0.3 |
| 2-furyl | 39.2 ± 0.5 | 24.7 ± 0.5 |
| propynyl | 36.6 ± 0.4 | 23.6 ± 0.4 |
| 4-pyridyl | 38.5 ± 0.9 | 21.4 ± 0.9 |
| trimethylsilyl | 36.1 ± 0.8 | 18.7 ± 0.8 |
| amino | 41.2 ± 0.6 | 30.4 ± 0.6 |
| vinyl | 37.2 ± 0.4 | 21.5 ± 0.4 |
| dimethylphosphino | 36.1 ± 0.7 | 20.9 ± 0.7 |
| mercapto | 38.8 ± 0.6 | 24.8 ± 0.6 |